[R]CC(=O)OC(=O)COC(F)(F)F: computed barriers for 5 substituents R (gas phase, electronic energies; lowest routes found; machine-learned potential, ±4 kJ/mol)

R = difluoromethyl: O=C(COC(F)(F)F)OC(=O)CC(F)F → O=C(O)CC(F)F.O=C=COC(F)(F)F

barrier, kJ/mol
O=C(CBr)OC(=O)COC(F)(F)F → O=C(O)CBr.O=C=COC(F)(F)F: 168
CN(C)CC(=O)OC(=O)COC(F)(F)F → CN(C)CC(=O)O.O=C=COC(F)(F)F: 170
CC(=O)OC(=O)COC(F)(F)F → CC(=O)O.O=C=COC(F)(F)F: 172
CSCC(=O)OC(=O)COC(F)(F)F → CSCC(=O)O.O=C=COC(F)(F)F: 173
O=C(COC(F)(F)F)OC(=O)CC(F)F → O=C(O)CC(F)F.O=C=COC(F)(F)F: 186